Computed reactions and their energies (electronic energies, gas phase; relative to separate molecules; products apart, ions in contact; closed-shell steps only)

Start: N/N=C(/Cl)C(N)Cl

| product | reaction energy (kcal/mol) | kind |
|---|---|---|
| N/N=C(/Cl)C=[NH2+].[Cl-] | 10 ± 1 | dissociation |
| Cl.NC1NN=C1Cl | 26 ± 1 | loss of hydrogen chloride |
| Cl.N=N/C(Cl)=C\N | 17 ± 1 | loss of hydrogen chloride |

Start: N/C(OCCO)=C1/NC1OCl

| product | reaction energy (kcal/mol) | kind |
|---|---|---|
| Cl.N=C(C=O)C(=N)OCCO | -72 ± 1 | loss of hydrogen chloride |
| NC(=C=[NH+]C=O)OCCO.[Cl-] | 4 ± 2 | loss of chloride |

Start: CC(C)=C(C)[C@H](O)[C@](C)(O)S

| product | reaction energy (kcal/mol) | kind |
|---|---|---|
| CC(=S)C(O)C(C)=C(C)C.O | 9 ± 1 | loss of water |
| C/C(=C/O)C(C)C.CC(=O)S | 5 ± 1 |  |

Start: C=C(C)[C@](C)(N)[C@@H](F)C#N

| product | reaction energy (kcal/mol) | kind |
|---|---|---|
| C=C(C)C(C)=N.N=C=CF | 47 ± 1 |  |
| C=C1CC(=N)[C@H](F)[C@@]1(C)N | -3 ± 1 |  |
| CC1=C(C)C(F)C(N)=NC1 | -17 ± 1 |  |

Start: CC(=C=O)C(C)(O)CO

| product | reaction energy (kcal/mol) | kind |
|---|---|---|
| C[C@H]1C(=O)OC[C@@]1(C)O | -32 ± 1 |  |
| C[C@H]1C(=O)OC[C@]1(C)O | -31 ± 1 |  |
| CC#CO.CC(=O)CO | 40 ± 1 |  |
| CC(=O)CO.CC=C=O | 11 ± 1 |  |
| C/C(O)=C/O.CC#CO | 50 ± 1 |  |
| C/C(O)=C(/C)C(=O)CO | -11 ± 1 | [1,3] shift of a group |

Start: CO[C@](C)(F)[C@@H]1C=CCO1

| product | reaction energy (kcal/mol) | kind |
|---|---|---|
| C=C(OC)C1C=CCO1.F | 20 ± 1 | loss of hydrogen fluoride |
| C=CCC(=O)C(C)(F)OC | -1 ± 1 |  |
| COC(C)(F)/C=C\CC=O | 1 ± 1 |  |

Start: CCC(N)N.FC1=CCCO1

| product | reaction energy (kcal/mol) | kind |
|---|---|---|
| CC[C@H](N)[NH2+][C@H]1CCO[C-]1F | 50 ± 1 | addition |

Start: CC(N)C1=CN(C)O1

| product | reaction energy (kcal/mol) | kind |
|---|---|---|
| C/N=C/C(=O)C(C)N | -58 ± 1 | ring opening |
| C/N=C\C(=O)C(C)N | -52 ± 1 | ring opening |

Start: C/C=C1\NC(=S)C1C

| product | reaction energy (kcal/mol) | kind |
|---|---|---|
| C/C=C1\N=C(S)C1C | 14 ± 1 | [1,3] hydrogen shift |
| C=C[C@]12N[C@@]1(S)[C@@H]2C | 51 ± 1 |  |
| CC=C=CC.N=C=S | 25 ± 1 | retro-[2+2] cycloaddition |
| C[C@H]1C(=N)[C@H](C)C1=S | 10 ± 1 | [1,3] shift of a group |
| CCC1=NC(=S)C1C | 9 ± 1 |  |

Start: C[C@]12C[C@H]1C=C2OCO

| product | reaction energy (kcal/mol) | kind |
|---|---|---|
| C=O.C[C@]12C[C@H]1CC2=O | -10 ± 1 | loss of formaldehyde |
| CC1=C(OCO)C=CC1 | -42 ± 1 | ring opening |
| C=O.C[C@]12C[C@H]1C=C2O | 17 ± 1 | loss of formaldehyde |
| C=C1CC(OCO)=C1C | -18 ± 1 |  |

Start: N#CC1=CCN1.O=C(Cl)CNS

| product | reaction energy (kcal/mol) | kind |
|---|---|---|
| N#CC1=NC[C@H]1[C@@](O)(Cl)CNS | -16 ± 1 | addition |
| N#CC1=[NH+]CC1.[O-]/C(Cl)=C\NS | 26 ± 2 | hydrogen transfer between molecules |
| N=C(C1=CCN1)N(S)CC(=O)Cl | -13 ± 1 | addition |

Start: CC(C)/C(C=O)=C/CF

| product | reaction energy (kcal/mol) | kind |
|---|---|---|
| CC(C)C(=C/O)/C=C/F | 6 ± 1 | [1,5] hydrogen shift |
| CC(C)C(C=O)/C=C/F | 3 ± 1 |  |
| C=CC(C=O)=C(C)C.F | 9 ± 1 | loss of hydrogen fluoride |
| C=CC(=C=O)C(C)C.F | 9 ± 1 | loss of hydrogen fluoride |